Computed reactions and their energies (electronic energies, gas phase; products apart; closed-shell steps only; ±3 kJ/mol)

product, reaction energy (kJ/mol)

# C=C(CC)C(C)(N)OC(C)C
C=C(CC)C(C)(N)O.C=CC	+68  (loss of propene)
C=C(CC)C(=C)OC(C)C.N	+54  (loss of ammonia)
CC[C@@]1(C)N[C@@]1(C)OC(C)C	+31
C=CCC.CC(=N)OC(C)C	+29
# C[C@@H](O)O[C@@H](O)C(C)(C)C
CC(C)(C)C(O)O.CC=O	+60  (loss of acetaldehyde)
# C=C/C(=N/C(=C)NC)C(C)N
C=C[C@@H]1N(C(=C)NC)[C@]1(C)N	+45
C=CC(=C/N)/N=C(\CC)NC	-68  ([1,5] shift of a group)
# O=C(C#CBr)C1=CCC1S
C=C/C(=C\S)C(=O)C#CBr	-38  (ring opening)
O=C1/C(=C\Br)[C@@]12C=C[C@@H]2S	+61
O=C1C=C(Br)SC2CC=C12	-170
[O-]/C(C#CBr)=C1/C=CC1[SH2+]	+270  ([1,3] hydrogen shift)
C/C=C(\C=S)C(=O)C#CBr	-32
# C/C(=N\C(=O)C=O)C(C)C
C[C@@H]1C[C@]1(C)/N=C(\O)C=O	+69
C=C(N=C=O)C(C)C.C=O	+63  (loss of formaldehyde)
# CC(C)[C@@H](N)[C@@H](C)[SiH3]
C/C([SiH3])=C\C(C)C.N	+53  (loss of ammonia)
C[C-](C)[C@@H]([NH3+])[C@@H](C)[SiH3]	+308  ([1,3] hydrogen shift)
CC(C)=CC(C)[SiH3].N	+51  (loss of ammonia)
CC(C)=CN.CC[SiH3]	+75
C/C([SiH3])=C/N.CCC	+70
CC([SiH3])C=N.CCC	+71
CCC(N)C(C)(C)[SiH3]	+4